Reactions found by calculation (gas phase, no zero-point energy; products apart; closed-shell steps only; machine-learned potential, ±0.7 kcal/mol)

C=C1SC[CH:1]1[N:2](C)/[N:3]=C\N → C=C1SC/[C:1]1=[N:2]\C.NC=[NH:3] (fragmentation): broken C1–H4, N2–N3; formed N3–H4; ΔE -4.8 kcal/mol, barrier 60.0 kcal/mol

C=C1SC[CH:1]1[N:2](C)/N=C\[NH2:3] → C/[N:2]=N\C=[NH:3].C=C1SC[CH2:1]1 (fragmentation): broken C1–N2, N3–H4; formed C1–H4; ΔE 35.8 kcal/mol, barrier 80.0 kcal/mol

C=C1SCC1[N:1](/N=C\[NH2:3])[CH3:2] → C=C1SCC1/[N:1]=N\C=[NH:3].[CH4:2] (loss of methane): broken N1–C2, N3–H4; formed C2–H4; ΔE 31.1 kcal/mol, barrier 84.0 kcal/mol